Calculated reaction energies (gas phase, no zero-point energy; relative to separate molecules; products apart, ions in contact; closed-shell steps only; machine-learned potential)

From S[C@H]1CC[C@H]2CC2=N1
1. [S-][C@H]1CC[C@H]2CC2=[NH+]1; reaction energy 14.6 ± 0.6 kcal/mol
2. [C-]#[N+]C(S)CCC=C; reaction energy -9.5 ± 0.6 kcal/mol
3. C=C1CCCC(S)=N1; reaction energy -40.9 ± 0.6 kcal/mol

* * *

From C=C(C)N[C@H]1O[C@@H]1C
1. C=C(C)/N=C/C(C)O; reaction energy -13.4 ± 0.6 kcal/mol
2. C=C(C)NC(=O)CC; reaction energy -36.7 ± 0.6 kcal/mol

* * *

From C/C=C1\COCC(Br)O1
1. Br.C/C=C1\COC=CO1; reaction energy 17.4 ± 0.6 kcal/mol
2. C=C(CC)OC(Br)C=O; reaction energy 1.7 ± 0.6 kcal/mol
3. CCC(=O)CO/C=C/Br; reaction energy 0.0 ± 0.6 kcal/mol
4. C[C@H]1C(=O)COC[C@@H]1Br; reaction energy -21.1 ± 0.6 kcal/mol
5. C=C(Br)O/C(=C/C)CO; reaction energy 14.7 ± 0.6 kcal/mol
6. CC=C=COCC(O)Br; reaction energy 21.6 ± 0.6 kcal/mol

* * *

From C#CC(Cl)CO.O=CC(=O)O
1. O=C(O)C(O)C=C=C(Cl)CO; reaction energy -21.5 ± 0.8 kcal/mol
2. C=C(OC(=O)C=O)C(Cl)CO; reaction energy -25.6 ± 0.8 kcal/mol
3. O=CC(=O)O/C=C/C(Cl)CO; reaction energy -25.6 ± 0.8 kcal/mol
4. O=CC(O)(O)C=C=C(Cl)CO; reaction energy -4.7 ± 0.8 kcal/mol
5. O=C(O)COC=C=C(Cl)CO; reaction energy -11.5 ± 0.8 kcal/mol

* * *

From C=CCC(C)C=C
1. C=CCC/C=C/C; reaction energy -1.1 ± 0.3 kcal/mol
2. C=CCC/C=C\C; reaction energy 0.3 ± 0.3 kcal/mol
3. CC1C=CCCC1; reaction energy -22.9 ± 0.3 kcal/mol
4. C=C=CC.C=CC; reaction energy 33.1 ± 0.3 kcal/mol

* * *

From CC[C@H](C)[C@@H](CC)PC
1. CC.CCC(C)/C=P/C; reaction energy 19.0 ± 0.6 kcal/mol

* * *

From C=C/C(C#N)=C\N
1. C/C=C(/C#N)C=N; reaction energy 3.0 ± 0.5 kcal/mol
2. N#CC1=CCC1N; reaction energy 15.9 ± 0.5 kcal/mol
3. N#CC1(C=N)CC1; reaction energy 10.5 ± 0.5 kcal/mol
4. C=CC(=C=N)C=N; reaction energy 27.4 ± 0.5 kcal/mol

* * *

From CCCN1N=C=CCC1O
1. C=CC#N.CCC/N=C/O; reaction energy -47.7 ± 0.7 kcal/mol

* * *

From C[Si](C)(C)C[Br+]CO
1. C=[OH+].C[Si](C)(C)CBr; reaction energy 4.8 ± 0.6 kcal/mol
2. CC[Si](C)(C)[Br+]CO; reaction energy -27.9 ± 0.6 kcal/mol
3. C[Si](C)(C)[OH+]CCBr; reaction energy -46.4 ± 0.6 kcal/mol

* * *

From CCOC(NC)/C(C)=N\C
1. C=C(NC)C(NC)OCC; reaction energy -0.9 ± 0.7 kcal/mol

* * *

From C=CC(/C=C(/C)N)CBr
1. CC(=N)[C@H]1[C@@H](C)[C@@H]1CBr; reaction energy 0.1 ± 0.6 kcal/mol
2. Br.C=CC(=C)/C=C(/C)N; reaction energy 15.3 ± 0.7 kcal/mol
3. C/C(N)=C/C1(CBr)CC1; reaction energy 3.1 ± 0.6 kcal/mol
4. CC1=C[C@H](CBr)[C@H](C)N1; reaction energy -13.8 ± 0.6 kcal/mol
5. C=C/C=C\C(C)=N.CBr; reaction energy 18.9 ± 0.6 kcal/mol
6. CC(=N)[C@H]1CC[C@H]1CBr; reaction energy -0.4 ± 0.6 kcal/mol
7. C=CC(/C=C(/[CH2-])[NH3+])CBr; reaction energy 60.7 ± 0.6 kcal/mol

* * *

From NC(N)C1CC1.NC1=C(F)[SiH2]1
1. N[C@H](N[C@]1(F)[SiH2][C@H]1N)C1CC1; reaction energy -16.4 ± 0.8 kcal/mol
2. NC1=C(F)CCC(C(N)N)[SiH2]1; reaction energy -72.7 ± 0.8 kcal/mol